Easiest reactions found, calculated (gas phase, electronic energies; products apart; ±0.6 kcal/mol)

Start: C=C[C@@H](C)[C@H](C)CN
1. C[C@H]1[C@H](C)CN[C@@H]1C; ΔE -15.1 kcal/mol, barrier 52.0 kcal/mol
2. C[C@H]1[C@H](C)CN[C@H]1C; ΔE -13.6 kcal/mol, barrier 53.0 kcal/mol
3. C/C=C/C.C/C=C/N; ΔE 16.1 kcal/mol, barrier 56.1 kcal/mol
4. C[C@@H]1CCNC[C@H]1C; ΔE -17.6 kcal/mol, barrier 62.1 kcal/mol
5. C=CC(C)C(=C)C.N; ΔE 11.8 kcal/mol, barrier 72.6 kcal/mol
6. C=CC(C)CC.C=N; ΔE 21.2 kcal/mol, barrier 104.3 kcal/mol
7. C=C[C@@H](C)[C@@H](N)CC; ΔE -2.3 kcal/mol, barrier 119.5 kcal/mol